Computed reactions, easiest found (gas phase, no zero-point energy; reactants and products apart)

C=CC(C)(C)C(C=O)CO
- CC=C(C)C.O=C/C=C\O: activation energy 49.5 ± 0.4 kcal/mol   ΔE 13.9 ± 0.4 kcal/mol
- C[C@@H]1OC[C@@H](C=O)C1(C)C: activation energy 53.9 ± 0.4 kcal/mol   ΔE -13.9 ± 0.4 kcal/mol
- C=CC(C)(C)/C(=C/O)CO: activation energy 55.3 ± 0.4 kcal/mol   ΔE 4.9 ± 0.4 kcal/mol
- CC1(C)CCOCC1C=O: activation energy 68.4 ± 0.4 kcal/mol   ΔE -13.6 ± 0.4 kcal/mol
- C=C=C(C)C.O/C=C\CO: activation energy 70.1 ± 0.4 kcal/mol   ΔE 37.2 ± 0.4 kcal/mol
- C=CC(C)(C)CC=O.C=O: activation energy 92.8 ± 0.4 kcal/mol   ΔE 19.0 ± 0.4 kcal/mol
- C[C@@H]1[C@H](O)[C@H](C=O)C1(C)C: activation energy 94.0 ± 0.5 kcal/mol   ΔE -4.6 ± 0.4 kcal/mol

---

C[C@@]12C[C@@]1([SiH3])[C@@H]2F
- C=C([SiH3])/C(C)=C/F: activation energy 42.0 ± 0.5 kcal/mol   ΔE -19.9 ± 0.5 kcal/mol
- C=C(C)/C([SiH3])=C/F: activation energy 56.4 ± 2.1 kcal/mol   ΔE -18.9 ± 0.5 kcal/mol
- CC1=C(F)C([SiH3])C1: activation energy 64.8 ± 0.5 kcal/mol   ΔE -13.9 ± 0.5 kcal/mol
- CC1CC([SiH3])=C1F: activation energy 64.8 ± 0.5 kcal/mol   ΔE -15.0 ± 0.5 kcal/mol
- C[C@H]1CC(=[SiH2])[C@@H]1F: activation energy 71.9 ± 2.1 kcal/mol   ΔE 4.9 ± 0.5 kcal/mol

---

COC(=N)/C=N/C(C)C
- COC1=NC1NC(C)C: activation energy 50.2 ± 0.6 kcal/mol   ΔE 33.5 ± 0.6 kcal/mol
- CC(C)/N=C/C#N.CO: activation energy 66.8 ± 0.6 kcal/mol   ΔE 17.9 ± 0.6 kcal/mol
- C=CC.COC(=N)C=N: activation energy 69.2 ± 0.6 kcal/mol   ΔE 24.2 ± 0.6 kcal/mol
- CO/C(N)=C/N1CC1C: activation energy 87.2 ± 0.6 kcal/mol   ΔE 29.8 ± 0.6 kcal/mol

---

C=C(CF)SN.ONC1=CCN1
- C[C@@](CF)(SN)[C@@H]1CN=C1NO: activation energy 22.7 ± 0.8 kcal/mol   ΔE -41.1 ± 0.8 kcal/mol
- C[C@@](CF)(SN)[C@@H]1CN/C1=N/O: activation energy 25.4 ± 0.9 kcal/mol   ΔE -46.8 ± 0.8 kcal/mol

---

CCC(C)(C)CN=N
- C=C(C)CC.C=NN: activation energy 52.2 ± 0.6 kcal/mol   ΔE 21.4 ± 0.6 kcal/mol
- CCC(C)(C)C=[N+]=[N-].[H][H]: activation energy 55.8 ± 0.6 kcal/mol   ΔE 30.1 ± 0.6 kcal/mol
- C=[N+]=[N-].CCC(C)C: activation energy 81.3 ± 0.6 kcal/mol   ΔE 18.5 ± 0.6 kcal/mol

---

OC=C=NOC(F)(C=S)CO
- F.N#CC=O.O=C(C=S)CO: activation energy 9.8 ± 0.8 kcal/mol   ΔE -42.9 ± 0.8 kcal/mol
- C=O.OC=C=NO/C(F)=C\S: activation energy 40.9 ± 0.8 kcal/mol   ΔE 23.3 ± 0.8 kcal/mol
- O/C=C1/NOC(F)(C=S)CO1: activation energy 49.4 ± 0.8 kcal/mol   ΔE -22.6 ± 0.8 kcal/mol

---

C=C(P)[SiH2]C(=O)CF
- OC1(CF)CC(=P)[SiH2]1: activation energy 44.5 ± 0.6 kcal/mol   ΔE 6.4 ± 0.6 kcal/mol
- C=C([PH-])[SiH2]C(=[OH+])CF: activation energy 46.6 ± 2.1 kcal/mol   ΔE 39.2 ± 2.1 kcal/mol
- CC(=P)[SiH2]C(=O)CF: activation energy 59.8 ± 0.6 kcal/mol   ΔE -3.5 ± 0.6 kcal/mol
- C=C(P)/[SiH]=C(/O)CF: activation energy 61.7 ± 0.6 kcal/mol   ΔE 23.8 ± 0.6 kcal/mol
- C=C(P)[SiH2]/C(O)=C\F: activation energy 68.7 ± 0.6 kcal/mol   ΔE 7.9 ± 0.6 kcal/mol

---

CC(N)N(N)O.N=CC1(O)CC1
- C[C@@H](N[C@@H](N)C1(O)CC1)N(N)O: activation energy 38.3 ± 0.8 kcal/mol   ΔE -11.8 ± 0.8 kcal/mol